Computed reactions, easiest found (electronic energies, gas phase; products apart, ions in contact; machine-learned potential)

C[C@]1(N)C[C@H]1CBr

| product | barrier (kJ/mol) | reaction energy (kJ/mol) |
|---|---|---|
| C=CCC(C)=[NH2+].[Br-] | 96 ± 2 | -4 ± 2 |
| CC(=N)C(C)CBr | 257 ± 9 | -52 ± 2 |
| CC(C)(N)/C=C/Br | 335 ± 2 | -12 ± 2 |

CB1CCCC1(C)O

| product | barrier (kJ/mol) | reaction energy (kJ/mol) |
|---|---|---|
| CB1CCC=C1C.O | 138 ± 2 | 13 ± 2 |
| C=C(O)CCCBC | 144 ± 2 | 75 ± 2 |
| CCCC1(C)OB1C | 175 ± 2 | -28 ± 2 |
| CBCC/C=C(\C)O | 195 ± 2 | 82 ± 2 |
| C.CC12CCCB1O2 | 208 ± 2 | 102 ± 2 |
| C/B=C/CCC(C)O | 245 ± 2 | 156 ± 2 |
| C=C1CCCB1C.O | 278 ± 2 | 43 ± 2 |
| C.CB1CCCC1=O | 323 ± 9 | 56 ± 2 |

CC[C@H](C)N(Cl)C#C[C@@H](C)O

| product | barrier (kJ/mol) | reaction energy (kJ/mol) |
|---|---|---|
| CC[C@H](C)N=C=C(Cl)[C@@H](C)O | 149 ± 9 | -167 ± 3 |
| C=CCC.CC(O)C=C=NCl | 185 ± 3 | 28 ± 3 |
| C[C@@H]1[C@@H]([C@@H](C)O)[C]N(Cl)[C@H]1C | 222 ± 3 | -47 ± 3 |
| CC[C@](C)(Cl)NC#C[C@@H](C)O | 239 ± 3 | -138 ± 3 |
| C/C=C/C.CC(O)C#CNCl | 293 ± 3 | 93 ± 3 |
| C=CCC.CC(O)C#CNCl | 294 ± 3 | 104 ± 3 |
| C#CN(Cl)C(C)CC.CC=O | 321 ± 3 | 64 ± 3 |

NN/C(=C\S)CCl

| product | barrier (kJ/mol) | reaction energy (kJ/mol) |
|---|---|---|
| [NH3+]N/C(=C\[S-])CCl | 59 ± 2 | 55 ± 2 |
| N/N=C(/CS)CCl | 151 ± 2 | -41 ± 2 |
| C=C(C=S)NN.Cl | 182 ± 2 | 46 ± 2 |
| C=C(NN)C(S)Cl | 183 ± 9 | 10 ± 2 |
| N/N=C(/C=S)CCl.[H][H] | 214 ± 2 | 83 ± 2 |
| CCl.NN=C=CS | 443 ± 2 | 127 ± 2 |